Calculated barriers (electronic energies, gas phase; machine-learned potential, ±3 kJ/mol)

reaction, barrier (kJ/mol)
NC1=CN=NC1(F)C=O>>NC1(C=O)C=NN=C1F,65
NC1=CN=NC1(F)C=O>>N#[N+]/C=C(N)\C(F)=C/[O-],113
NC1=CN=NC1(F)C=O>>NC1(F)C=NN=C1C=O,131
NC1=CN=NC1(F)C=O>>N[C@@]12C=NN3[C@@H](O1)[C@]32F,162
NC1=CN=NC1(F)C=O>>Nc1cn[nH]c1F.[C-]#[O+],256
NC1=CN=NC1(F)C=O>>N[C@@H]1C=NN2C(=O)[C@@]12F,277
NC1=CN=NC1(F)C=O>>N=C1C=NNC1(F)C=O,382